Computed reactions and their energies (gas phase, no zero-point energy; products apart; machine-learned potential, ±3 kJ/mol)

C=C(C)[C:1](CF)([NH2:2])[O:3]C>>C=C(C)[C:1](CF)=[NH:2].C[OH:3]
broken C1–O3, N2–H4; formed O3–H4
reaction energy 53 kJ/mol

CC(=[CH2:1])[C:2](N)(CF)[O:3]C>>C/C([CH2:1][O:3]C)=[C:2](\N)CF
broken C2–O3; formed C1–O3
reaction energy 1 kJ/mol

C=C(C)[C:1](CF)([NH2:2])[O:3][CH3:4]>>C=C(C)[C:1](CF)=[O:3].[NH2:2][CH3:4]
broken C1–N2, O3–C4; formed N2–C4
reaction energy 26 kJ/mol

COC(CF)([C:2](C)=[CH2:1])[NH2:3]>>COC1(CF)[C:2](C)([CH3:1])[NH:3]1
broken N3–H4; formed C1–H4, C2–N3
reaction energy 35 kJ/mol

C=[C:1](C)[C:2](CF)(OC)[NH2:3]>>C=[CH:1]C.CO[C:2](CF)=[NH:3]
broken C1–C2, N3–H4; formed C1–H4
reaction energy 36 kJ/mol